Computed activation energies (gas phase, electronic energies; relative to separate molecules; from a machine-learned potential, ±0.8 kcal/mol)

Start: BrC1=NCCO1.[S-]C1=CC[O+]=C1

| product | barrier (kcal/mol) | kind |
|---|---|---|
| S=C=CCOCC1CN=C(Br)O1 | 53.7 |  |